Computed reactions, easiest found (electronic energies, gas phase; products in contact; ±0.8 kcal/mol)

Reactions of CC(C)(C[OH2+])c1ccc(F)cc1

| product | barrier (kcal/mol) | reaction energy (kcal/mol) |
|---|---|---|
| C.C[C+](CO)c1ccc(F)cc1 | 41.3 | 7.1 |